Partners for CC(Cl)CC(=O)O: lowest calculated barriers found (electronic energies, gas phase; relative to separate molecules; from a machine-learned potential, ±0.8 kcal/mol)

| partner | products | barrier (kcal/mol) | reaction energy (kcal/mol) |
|---|---|---|---|
| hydrogen cyanide | CC(Cl)CC(=O)OC=N | 23.1 | -3.1 |
| methyl vinyl ether | CO[C@H](C)OC(=O)C[C@@H](C)Cl | 23.8 | -19.4 |
| hydrazine | CC(Cl)CC(O)(O)NN | 39.1 | -3.0 |
| 1,3-butadiene | C=CCCOC(=O)CC(C)Cl | 39.4 | -12.0 |
| 1-methoxybutadiene | CO[C@H]1C=CCO[C@]1(O)C[C@@H](C)Cl | 47.2 | -5.1 |